Calculated reactions, lowest barriers found (gas phase, electronic energies; reactants and products apart; closed-shell steps only; from a machine-learned potential)

{"reactant": "C=NC#CCCCS", "reactions_kj_mol": [{"product": "C=N[C]C1CCCS1", "reaction_energy": -30, "barrier": 157, "error": 2}, {"product": "C=NC1=CCCCS1", "reaction_energy": -158, "barrier": 242, "error": 9}, {"product": "CN=C=C=CCCS", "reaction_energy": 14, "barrier": 306, "error": 2, "type": "[1,5] hydrogen shift"}, {"product": "C=CCC#CN=C.S", "reaction_energy": 95, "barrier": 316, "error": 2, "type": "loss of hydrogen sulfide"}, {"product": "CN=C=C1CC1CS", "reaction_energy": 26, "barrier": 319, "error": 2}, {"product": "SC1CCC=C=NC1", "reaction_energy": -56, "barrier": 403, "error": 3}]}

{"reactant": "C=C1NC1C=O.CC1OC=C1O", "reactions_kj_mol": [{"product": "C=C1N[C@@H]1[C@H](O)[C@H]1O[C@H](C)C1=O", "reaction_energy": -158, "barrier": 30, "error": 4, "type": "addition"}, {"product": "C[C@@H]1O[C@@H](C[C@@H]2N[C@H]2C=O)C1=O", "reaction_energy": -242, "barrier": 96, "error": 4, "type": "addition"}]}

{"reactant": "CCC(C)B(O)O", "reactions_kj_mol": [{"product": "C=CCC.OBO", "reaction_energy": 133, "barrier": 288, "error": 2}, {"product": "CCCC.O=BO", "reaction_energy": 96, "barrier": 293, "error": 2}, {"product": "C/C=C/C.O=BO.[H][H]", "reaction_energy": 240, "barrier": 352, "error": 2}, {"product": "C.C/C=C/B(O)O", "reaction_energy": 72, "barrier": 371, "error": 9, "type": "loss of methane"}, {"product": "C.CCC1OB1O", "reaction_energy": 205, "barrier": 381, "error": 2, "type": "loss of methane"}]}

{"reactant": "CCC(O)(S)C1=CN1", "reactions_kj_mol": [{"product": "CCC(=S)C1=CN1.O", "reaction_energy": 29, "barrier": 160, "error": 2, "type": "loss of water"}, {"product": "CCC(=O)C1=CN1.S", "reaction_energy": 36, "barrier": 204, "error": 2, "type": "loss of hydrogen sulfide"}]}

{"reactant": "C=C(N(C)/N=C/C)C(C)(C)O", "reactions_kj_mol": [{"product": "C=C1N(C)NC(C)OC1(C)C", "reaction_energy": -28, "barrier": 230, "error": 3}, {"product": "C=CN(C)/N=C/C.CC(C)=O", "reaction_energy": 54, "barrier": 364, "error": 3, "type": "loss of acetone"}, {"product": "C.C=C(C(C)=O)N(C)/N=C/C", "reaction_energy": 44, "barrier": 406, "error": 3, "type": "loss of methane"}]}

{"reactant": "CN(C)C1C[S+]1[B-](F)(F)F", "reactions_kj_mol": [{"product": "CN(C)C(CF)SB(F)F", "reaction_energy": 89, "barrier": 242, "error": 3}]}